Computed reactions, easiest found (electronic energies, gas phase; reactants and products apart; closed-shell steps only; from a machine-learned potential)

Reactant: CC#CC(N)N=O
Product: CC(=C=CN)N=O
Reaction energy: -0.15 ± 0.02 eV
Barrier: 1.13 ± 0.09 eV

Reactant: CC#CC(N)N=O
Product: Cc1cc(N)no1
Reaction energy: -2.87 ± 0.02 eV
Barrier: 1.76 ± 0.02 eV

Reactant: CC#CC(N)N=O
Product: C=C=C1C(N)N1O
Reaction energy: 0.82 ± 0.02 eV
Barrier: 2.34 ± 0.02 eV

Reactant: CC#CC(N)N=O
Product: CC#C/C(N)=N\O
Reaction energy: -0.96 ± 0.02 eV
Barrier: 2.68 ± 0.02 eV

Reactant: C=C1N2OC12C.CN=C1NON1
Product: C=NC1([C@]2(C)N3O[C@]32C)NON1
Reaction energy: -1.09 ± 0.04 eV
Barrier: 1.78 ± 0.04 eV

Reactant: BrN=C1CC1.[O-]C(F)=C=[NH+]P
Product: O=C(F)C1(NBr)CC1.[C-]#[N+]P
Reaction energy: -2.01 ± 0.03 eV
Barrier: 0.65 ± 0.03 eV